Lowest calculated barriers found (gas phase, electronic energies; products apart; closed-shell steps only)

reaction, reaction energy, barrier (kJ/mol)
O=CC(=O)C(=O)c1ccncc1 -> O=C1C2=CC=[N+]=CC2O/C1=C\[O-] | +200 ± 9 | 228 ± 9
O=C(C(=O)C1CCC1)c1ccc(Cl)cc1 -> C=CC(C)C(=O)C(=O)c1ccc(Cl)cc1 | -17 ± 4 | 349 ± 9
CC(=O)OC(=O)C(=O)C(F)(F)F -> C=C=O.O=C(O)C(=O)C(F)(F)F | +106 ± 4 | 153 ± 4
CC(=O)OC(=O)C(=O)C(F)(F)F -> CC(=O)OC1(C(F)(F)F)OC1=O | +71 ± 4 | 160 ± 4
CC(=O)OC(=O)C(=O)C(F)(F)F -> C=C1OC(=O)C(O)(C(F)(F)F)O1 | +27 ± 4 | 208 ± 4
CC(=O)OC(=O)C(=O)C(F)(F)F -> C=C(O)OC(=O)C(=O)C(F)(F)F | +78 ± 4 | 325 ± 4